Computed reactions and their energies (electronic energies, gas phase; products apart, ions in contact; closed-shell steps only)

C[C:3]1=[O+:4][C:1](=O)C[O:2]1>>C[C:3]#[O+:4].O=[C:1]1C[O:2]1
broken C1–O4, O2–C3; formed C1–O2
energy change 42.8 ± 0.3 kcal/mol

O=[C:1]1COC([CH3:2])=[O+:3]1>>[O+]#[C:1]COC(=[CH2:2])[OH:3]
broken C1–O3, C2–H4; formed O3–H4
energy change 44.2 ± 0.3 kcal/mol

CC1=[O+]C(=[O:2])[CH2:1]O1>>Cc1o[cH:1]c([OH:2])[o+]1
broken C1–H3; formed O2–H3
energy change 10.8 ± 0.3 kcal/mol

C1OC([CH3:2])=[O+]C1=[O:1]>>C1OC(=[CH2:2])[O+]=C1[OH:1]
broken C2–H3; formed O1–H3
energy change 25.4 ± 0.3 kcal/mol

CC(=O)NCC(=[O:1])[O:2][C:3](=O)[CH2:4]C(=O)O>>CC(=O)NCC([OH:1])=[O:2].O=C(O)[CH:4]=[C:3]=O
broken O2–C3, C4–H5; formed O1–H5
energy change 19.0 ± 1.0 kcal/mol

CC(=O)NCC(=O)OC(=[O:1])[CH2:2]C(=O)O>>CC(=O)NCC(=O)O/C([OH:1])=[CH:2]\C(=O)O
broken C2–H3; formed O1–H3
energy change 11.1 ± 1.0 kcal/mol

CC(=O)NCC(=O)OC(=O)[CH2:1][C:2](=O)[OH:3]>>CC(=O)NCC(=O)OC(=O)[CH:1]=[C:2]=O.[OH2:3]
broken C1–H4, C2–O3; formed O3–H4
energy change 32.1 ± 1.0 kcal/mol

O=C(O)CC(=O)OC(=O)C[NH:1][C:2](=O)[CH3:3]>>O=C(O)CC(=O)OC(=O)C[N:1]=[C:2]=O.[CH4:3]
broken N1–H4, C2–C3; formed C3–H4
energy change 19.0 ± 1.0 kcal/mol

C=[C:1]=C=[CH:2][O:3][CH2:4]CC>>C=[CH:1]C#[CH:2].CC[CH:4]=[O:3]
broken C2–O3, C4–H5; formed C1–H5
energy change 0.4 ± 0.3 kcal/mol

C=C=[C:1]=C[O:2][CH2:3][CH2:4]C>>C=C=[CH:1]C=[O:2].C[CH:4]=[CH2:3]
broken O2–C3, C4–H5; formed C1–H5
energy change -1.7 ± 0.3 kcal/mol

C=C=[C:1]=[CH:2]OCC[CH3:3]>>C=C=[CH:1][CH:2]1OCC[CH2:3]1
broken C3–H4; formed C1–H4, C2–C3
energy change -20.7 ± 0.3 kcal/mol

O=[C:3]([O:2]C(CCF)=[O:1])[CH2:4][SiH3]>>FCCC([OH:1])=[O:2].O=[C:3]=[CH:4][SiH3]
broken O2–C3, C4–H5; formed O1–H5
energy change 16.4 ± 0.7 kcal/mol

O=[C:2]([CH2:1]CF)[O:3]C(C[SiH3])=[O:4]>>O=[C:2]=[CH:1]CF.[SiH3]CC(=[O:3])[OH:4]
broken C1–H5, C2–O3; formed O4–H5
energy change 24.3 ± 0.7 kcal/mol

O=C(CCF)OC(=[O:1])[CH2:2][SiH3:3]>>O=C(CCF)OC([O:1][SiH3:3])=[CH2:2]
broken C2–Si3; formed O1–Si3
energy change -2.9 ± 0.7 kcal/mol

O=C(C[SiH3:3])O[C:1](CCF)=[O:2]>>O=C1C[SiH2:3][O:2][CH:1](CCF)O1
broken Si3–H4; formed C1–H4, O2–Si3
energy change -29.5 ± 0.7 kcal/mol

O=C(CCF)OC(=[O:1])[CH2:2][SiH3]>>O=C(CCF)O/C([OH:1])=[CH:2]/[SiH3]
broken C2–H3; formed O1–H3
energy change 14.0 ± 0.7 kcal/mol

BrC[CH2:4][N:3]1C[CH:2]1C=[O:1]>>BrC/[CH:4]=[N:3]/C/[CH:2]=C\[OH:1]
broken C2–N3, C4–H5; formed O1–H5
energy change -10.5 ± 0.6 kcal/mol

O=CC1[CH2:1][N:2]1[CH2:3]CBr>>O=CC([CH3:1])/[N:2]=[CH:3]/CBr
broken C1–N2, C3–H4; formed C1–H4
energy change -16.0 ± 0.6 kcal/mol

O=CC1C[N:1]1C[CH2:2]Br>>O=CC1C[NH+:1]1C[CH-:2]Br
broken C2–H3; formed N1–H3
energy change 68.7 ± 0.6 kcal/mol

BrCCN1C[CH:2]1C=[O:1]>>BrCCN1C/[C:2]1=C\[OH:1]
broken C2–H3; formed O1–H3
energy change 20.5 ± 0.6 kcal/mol

C=[C:3]=[CH:2][C@H](CF)[C@H](C)[BH2:1]>>C=[CH:3][C@H:2]1[C@H](CF)[C@H](C)[BH:1]1
broken B1–H4; formed B1–C2, C3–H4
energy change -11.1 ± 0.6 kcal/mol

C[C@@H]([C@H](C=[C:2]=[CH2:3])CF)[BH2:1]>>C[C@H]1[C@@H](CF)C=[C:2]([CH3:3])[BH:1]1
broken B1–H4; formed B1–C2, C3–H4
energy change -42.3 ± 0.6 kcal/mol

C=C=C[C@@H]([C@H](C)[BH2:1])[CH2:2][F:3]>>C=C=C[C@@H]([C@H](C)[BH:1][F:3])[CH3:2]
broken B1–H4, C2–F3; formed B1–F3, C2–H4
energy change -52.2 ± 0.6 kcal/mol

B[C@@H:1]([CH3:2])[C@H:3](C=[C:4]=C)CF>>B[CH:1]=[CH2:2].C=[CH:4]/C=[CH:3]/CF
broken C1–C3, C2–H5; formed C4–H5
energy change 9.1 ± 0.6 kcal/mol

C/C(=[C:1](\C)O)[CH2:2][S:3][CH:4](O)O>>CC([CH:1](C)O)=[CH2:2].O[C:4](O)=[S:3]
broken C2–S3, C4–H5; formed C1–H5
energy change 3.8 ± 0.7 kcal/mol

C/C(O)=C(\C)CS[CH:1]([OH:2])[OH:3]>>C/C(O)=C(\C)CS[CH:1]=[O:2].[OH2:3]
broken C1–O3, O2–H4; formed O3–H4
energy change -1.6 ± 0.7 kcal/mol

C/C(=C/C(S)=[S:2])[OH:1]>>CC(C=C(S)[SH:2])=[O:1]
broken O1–H3; formed S2–H3
energy change 5.5 ± 0.5 kcal/mol

C/C(=C/C(=S)[SH:2])[OH:1]>>CC(/C=C(/[S-])[SH2+:2])=[O:1]
broken O1–H3; formed S2–H3
energy change 37.0 ± 0.5 kcal/mol

C/C([OH:1])=[CH:2]/C(=S)[SH:3]>>CC(=[O:1])[CH2:2]C(=S)[SH:3]
broken O1–H4, S3–H5; formed C2–H5, S3–H4
energy change 3.5 ± 0.5 kcal/mol

C/C(O)=[CH:1]/[C:2](=S)[SH:3]>>CC(O)=[C:1]=[C:2]=S.[SH2:3]
broken C1–H4, C2–S3; formed S3–H4
energy change 43.0 ± 0.5 kcal/mol

C[C@:1]1([NH2:2])C[C@H:3]1C(C#N)=[C:4]=O>>C[C:1](C/[CH:3]=C(/C#N)[CH:4]=O)=[NH:2]
broken C1–C3, N2–H5; formed C4–H5
energy change -10.4 ± 0.7 kcal/mol

C[C@:1]1([NH2:2])C[C@H:3]1[C:4](C#N)=[C:5]=O>>C[C:1](C/[CH:3]=[CH:4]/C#N)=[NH:2].[O+]#[C-:5]
broken C1–C3, N2–H6, C4–C5; formed C4–H6
energy change -11.4 ± 0.7 kcal/mol

N#CC([C@@H:3]1C[C@@:2]1(N)[CH3:1])=[C:4]=O>>N#C/C(=[CH:3]/C[C:2](N)=[CH2:1])[CH:4]=O
broken C1–H5, C2–C3; formed C4–H5
energy change -9.4 ± 0.7 kcal/mol

C[C@]1([NH2:1])C[C@H]1C(=C=O)[C:2]#[N:3]>>C[C@]12C[C@H]1C(=C=O)[C:2](=[NH:3])[NH:1]2
broken N1–H4; formed N1–C2, N3–H4
energy change -5.7 ± 0.7 kcal/mol

C(#[CH:1])[N:2]1COC[NH:3][S:4]1>>C(=[CH2:1])=[N:2]COC[N:3]=[S:4]
broken N2–S4, N3–H5; formed C1–H5
energy change 5.8 ± 2.1 kcal/mol

C(#[CH:1])[N:2]1COCN[S:3]1>>C1=[CH:1][S:3]NCOC[N:2]=1
broken N2–S3; formed C1–S3
energy change -26.2 ± 0.6 kcal/mol

C[C:1]1=C(N)[C:2](C)([O:3][NH2:4])CCC1>>C[CH:1]1CCC[C:2](C)=C1N.[O:3]=[NH:4]
broken C2–O3, N4–H5; formed C1–H5
energy change 28.9 ± 0.8 kcal/mol

CC1=C(N)[C:1](C)(ON)[CH2:2][CH2:3][CH2:4]1>>CC(/C(N)=[C:1](\C)ON)=[CH2:4].[CH2:2]=[CH2:3]
broken C1–C2, C3–C4
energy change 48.6 ± 0.8 kcal/mol

CC1=C(N)[C:1](ON)([CH3:2])CC[CH2:3]1>>CC1=[CH:3]CC[C:1](ON)=C1N.[CH4:2]
broken C1–C2, C3–H4; formed C2–H4
energy change 20.5 ± 0.8 kcal/mol

O=[C:2]([CH2:1]OC(F)(F)F)[O:3]C(CCF)=[O:4]>>FCCC(=[O:3])[OH:4].O=[C:2]=[CH:1]OC(F)(F)F
broken C1–H5, C2–O3; formed O4–H5
energy change 35.7 ± 1.0 kcal/mol

O=C(COC(F)(F)F)OC(=O)[CH2:1][CH2:2][F:3]>>O=C(COC(F)(F)F)OC(=O)[CH:1]=[CH2:2].[FH:3]
broken C1–H4, C2–F3; formed F3–H4
energy change 11.8 ± 1.0 kcal/mol

O=C(COC(F)(F)F)OC(=[O:1])[CH2:2]CF>>O=C(COC(F)(F)F)O/C([OH:1])=[CH:2]/CF
broken C2–H3; formed O1–H3
energy change 16.9 ± 1.0 kcal/mol